Calculated reaction path (gas phase, no zero-point energy; from a machine-learned potential, ±2 kJ/mol)

CC(=S)CON → C=C(C)[S-].[NH2+]=O (dissociation)

13
reactant, positions in Å
C -0.4 -1.3 -0.9
C 0.7 -0.2 -0.9
S 1.5 0.3 -2.2
C 1.0 0.3 0.5
O -0.0 0.2 1.4
N -1.1 1.1 1.0
H -0.2 -2.0 -0.1
H -1.3 -0.9 -0.7
H -0.4 -1.8 -1.9
H 1.8 -0.3 0.9
H 1.3 1.4 0.4
H -1.9 0.6 1.2
H -1.1 1.9 1.7

13
transition state, 112 kJ/mol above the reactant
C -0.1 -1.7 -0.7
C 0.6 -0.4 -0.5
S 0.3 0.9 -1.5
C 1.1 -0.0 0.7
O -0.4 0.9 1.4
N -1.0 1.7 0.5
H 0.1 -2.4 0.1
H -1.2 -1.6 -0.8
H 0.2 -2.2 -1.7
H 1.2 -0.8 1.5
H 1.8 0.8 0.8
H -1.9 1.4 0.2
H -0.7 2.6 0.5

13
product, 104 kJ/mol relative to the reactant
C -0.1 -1.7 -0.7
C 0.6 -0.4 -0.4
S 0.2 0.9 -1.4
C 1.3 -0.2 0.7
O -0.7 1.3 1.5
N -1.0 1.8 0.3
H 0.2 -2.5 0.1
H -1.2 -1.6 -0.7
H 0.2 -2.1 -1.7
H 1.4 -1.0 1.5
H 1.8 0.7 0.9
H -1.9 1.5 -0.1
H -0.7 2.8 0.1

Bond lengths, start to saddle to product (Å; atoms in order): C4–O5 1.41, 1.98, 2.59


C[C@H]1C(=O)C=CON(C)[C@H]1C → C=N[C@@H](C)[C@@H](C)C(=O)CC=O

24
reactant, positions in Å
C -1.4 -1.2 -1.6
C -0.7 -0.7 -0.4
C 0.6 -1.5 -0.2
O 0.8 -2.6 -0.7
C 1.7 -1.1 0.7
C 1.9 0.1 1.3
O 1.3 1.3 1.3
N -0.1 1.4 0.9
C -0.8 0.9 2.1
C -0.4 0.8 -0.4
C 0.5 1.3 -1.4
H -2.3 -0.6 -1.7
H -0.8 -1.0 -2.5
H -1.7 -2.2 -1.6
H -1.3 -1.0 0.5
H 2.4 -1.8 0.9
H 2.9 0.2 1.8
H -1.9 0.9 1.9
H -0.6 -0.2 2.4
H -0.6 1.5 2.9
H -1.4 1.2 -0.5
H 0.6 2.4 -1.3
H 1.5 0.8 -1.3
H 0.1 1.1 -2.4

24
transition state, 140 kJ/mol above the reactant
C -1.2 -1.1 -1.8
C -0.7 -0.6 -0.4
C 0.6 -1.5 -0.0
O 0.9 -2.4 -0.7
C 1.4 -1.2 1.2
C 2.2 -0.0 1.3
O 1.9 1.0 0.6
N -0.1 1.5 0.9
C -0.5 0.7 2.0
C -0.6 0.9 -0.3
C 0.1 1.5 -1.5
H -2.1 -0.5 -2.0
H -0.5 -0.9 -2.5
H -1.5 -2.2 -1.7
H -1.4 -1.0 0.4
H 1.7 -2.1 1.8
H 2.9 0.0 2.1
H -1.5 0.3 2.0
H 0.2 -0.2 2.0
H -0.3 1.3 3.0
H -1.7 1.2 -0.4
H 0.3 2.6 -1.3
H 1.1 1.1 -1.7
H -0.5 1.5 -2.4

24
product, -131 kJ/mol relative to the reactant
C -1.4 -1.4 -1.5
C -0.7 -0.9 -0.3
C 0.8 -1.3 -0.3
O 1.3 -1.8 -1.3
C 1.6 -1.3 1.0
C 2.4 -0.0 1.1
O 2.9 0.5 0.2
N -0.2 1.1 1.2
C -1.0 1.8 1.9
C -0.8 0.7 -0.1
C -0.0 1.4 -1.2
H -2.5 -1.0 -1.5
H -0.9 -1.0 -2.4
H -1.4 -2.5 -1.5
H -1.1 -1.3 0.6
H 2.2 -2.1 1.0
H 2.6 0.3 2.1
H -2.0 2.1 1.6
H 0.9 -1.3 1.9
H -0.6 2.1 2.8
H -1.8 0.9 -0.2
H -0.2 2.5 -1.1
H 1.0 1.2 -1.2
H -0.4 1.1 -2.2

Bond lengths, start to saddle to product (Å; atoms in order): O7–N8 1.44, 2.11, 3.35; C9–H19 1.09, 1.20, 3.65; C5–H19 2.92, 1.71, 1.09


CN(C)SSC#N → CN(C)SN=C=S ([1,3] shift of a group)

13
reactant, positions in Å
C -1.3 0.0 -0.7
N 0.2 -0.1 -0.7
C 0.7 -1.3 -0.0
S 1.1 1.0 -1.2
S 1.6 2.5 0.5
C 0.6 1.7 1.6
N -0.1 1.1 2.3
H -1.6 0.2 0.3
H -1.7 -0.9 -1.1
H -1.6 0.9 -1.3
H 0.5 -1.2 1.1
H 1.8 -1.3 -0.1
H 0.3 -2.2 -0.4

13
transition state, 138 kJ/mol above the reactant
C -1.4 -0.2 -0.6
N 0.0 -0.3 -0.6
C 0.6 -1.5 0.0
S 1.0 1.0 -0.8
S 2.0 3.3 0.5
C 1.1 2.2 1.2
N 0.4 1.4 1.7
H -1.7 -0.0 0.4
H -1.8 -1.1 -1.0
H -1.7 0.7 -1.2
H 0.3 -1.4 1.1
H 1.6 -1.5 -0.1
H 0.1 -2.4 -0.4

13
product, 0 kJ/mol relative to the reactant
C -1.5 -0.3 -0.5
N -0.1 -0.6 -0.8
C 0.4 -1.6 0.1
S 0.9 0.7 -1.1
S 2.1 3.8 1.5
C 1.5 2.6 0.8
N 0.9 1.6 0.4
H -1.7 0.1 0.5
H -2.1 -1.2 -0.6
H -1.9 0.4 -1.3
H 0.4 -1.3 1.2
H 1.5 -1.8 -0.2
H -0.1 -2.5 0.0

Bond lengths, start to saddle to product (Å; atoms in order): S4–S5 2.27, 2.85, 4.21; S4–N7 3.77, 2.60, 1.72